Calculated relative energies of isomers, kcal/mol (gas phase, no zero-point energy; best shapes found; ±0.6 kcal/mol)

| isomer | energy |
|---|---|
| O=CC(ON=O)C(F)F | 0.0 |
| O=[N+]([O-])[C@H]1O[C@@H]1C(F)F | 19.6 |
| [O-]/[N+](O)=C1\OC1C(F)F | 52.9 |